[1,5] shift of a group, calculated (gas phase, electronic energies; closed-shell steps only)

(reaction energy, barrier; kcal/mol)
CC1(CS(C)(=O)=O)C[NH2+]1 → CC1(N)C[O+]=S(C)(=O)C1: 6.2 ± 0.6, 29.8 ± 0.6
C=N/C=C(/C)[C@H]1O[C@@H]1C → CC1=CC(C)OCN=C1: -19.4 ± 0.6, 32.3 ± 0.6
COC1=CC(C)=NC1(C)N → COC1(C)C=C(C)N=C1N: -3.6 ± 0.7, 41.1 ± 0.7
Cc1cc(=S)n(Br)s1 → CC(=S)/C=C1/SN1Br: 40.1 ± 0.6, 44.9 ± 0.6
CCc1ncnn1OC → CCC1(OC)N=CN=N1: -5.5 ± 0.6, 45.8 ± 0.6
CCSCC1=CN=NC1C → CCSCc1cnn(C)c1: -20.4 ± 0.7, 47.1 ± 0.7
CC1=CC(O)C=C1 → CC1=CC=CC1O: -0.2 ± 0.3, 52.3 ± 0.3
CCC(CC)=C(F)N=O → C=C(CC)/C(F)=N\OC: -3.1 ± 0.6, 61.5 ± 0.7
N#C/N=C\CCO → C=CN=C=NCO: 11.2 ± 0.5, 65.1 ± 0.5
C#C/C(Cl)=C(/Cl)CO → C=C(Cl)C(Cl)=C=CO: -3.9 ± 0.6, 67.8 ± 0.6
C=N/C(=C\NC)C(C)(C)N → CC/N=C(\C=N)C(C)(C)N: -7.5 ± 0.7, 67.9 ± 0.7
CN(C)/C=C1/ON=C(Br)C1=O → CN(C)/C=C1\O\C1=C(/Br)N=O: 72.0 ± 0.8, 84.3 ± 0.8